Calculated reactions (electronic energies, gas phase; closed-shell steps only)

c1coc(C([CH2:1]c2occ[cH:4]2)[CH:2]=[O:3])c1 → C1=C[C@@H:4]2C(=[CH:1][C@H](c3ccco3)[C@@H:2]2[OH:3])O1 (rearrangement): broken C1-H5; formed C2-C4, O3-H5; activation energy 278 ± 2 kJ/mol

C#C[CH:1](C=[O:2])CN[C:3](C)=[O:4] → C#C[C:1]1=C[O:2][C:3](C)([OH:4])NC1 (rearrangement): broken C1-H5; formed O2-C3, O4-H5; activation energy 140 ± 3 kJ/mol

CC(=O)[NH:3][CH2:1][CH:2](C#[CH:4])C=O → CC(=O)[N:3]=[CH2:1].O=C[CH:2]=C=[CH2:4] (fragmentation): broken C1-C2, N3-H5; formed C4-H5; activation energy 236 ± 3 kJ/mol

CC(=O)NC[CH:1](C=[O:2])[C:3]#[CH:4] → CC(=O)NC[c:1]1c[o:2][cH:4][cH:3]1 (rearrangement): broken C1-H5; formed O2-C4, C3-H5; activation energy 242 ± 3 kJ/mol

C#CC(C[NH:3]C(C)=O)[CH:1]=[O:2] → C#C[C@H]1C[N:3](C(C)=O)[C@@H:1]1[OH:2] (rearrangement): broken N3-H4; formed C1-N3, O2-H4; activation energy 255 ± 3 kJ/mol

C#CC(C=O)C[NH:1][C:2](=O)[CH3:3] → C#CC(C=O)C[N:1]=[C:2]=O.[CH4:3] (loss of methane): broken N1-H4, C2-C3; formed C3-H4; activation energy 371 ± 3 kJ/mol

CC(=O)[NH:1]CC(C=O)[C:2]#[CH:3] → CC(=O)[N:1]1CC(C=O)[C:2]1=[CH2:3] (rearrangement): broken N1-H4; formed N1-C2, C3-H4; activation energy 374 ± 3 kJ/mol

S[C:1]1([C:2]#CCl)C[CH2:3]1 → S[C:1]1=[C:2]([C]Cl)[CH2:3]C1 ([1,2] shift of a group): broken C1-C3; formed C2-C3; activation energy 226 ± 2 kJ/mol

S[C:1]1(C#CCl)[CH2:2][CH2:3]1 → S[CH:1](C#CCl)[CH:2]=[CH2:3] (rearrangement): broken C1-C3, C2-H4; formed C1-H4; activation energy 248 ± 2 kJ/mol

ClC#C[C:2]1([SH:1])C[CH2:3]1 → ClC#C[C:2](C[CH3:3])=[S:1] (rearrangement): broken S1-H4, C2-C3; formed C3-H4; activation energy 261 ± 2 kJ/mol

Cl[C:3]#C[C:2]1([SH:1])CC1 → Cl[C:3](=C=[C:2]1CC1)[SH:1] ([1,3] shift of a group): broken S1-C2; formed S1-C3; activation energy 276 ± 2 kJ/mol

Cl[C:3]#[C:2]C1([SH:1])CC1 → Cl/[CH:3]=[C:2]1\C2(CC2)[S:1]1 (rearrangement): broken S1-H4; formed S1-C2, C3-H4; activation energy 290 ± 2 kJ/mol

ClC#C[C:2]1([SH:1])C[CH2:3]1 → ClC#C[C:2]1=[CH:3]C1.[SH2:1] (loss of hydrogen sulfide): broken S1-C2, C3-H4; formed S1-H4; activation energy 314 ± 9 kJ/mol

C[N:3]([CH:1](C=[O:2])Cc1cccs1)[CH3:4] → C(=[CH:1]/Cc1cccs1)/[OH:2].C[N:3]=[CH2:4] (fragmentation): broken C1-N3, C4-H5; formed O2-H5; activation energy 233 ± 4 kJ/mol

C[N:3]([CH:1](C=[O:2])Cc1cccs1)[CH3:4] → C(=[CH:1]\Cc1cccs1)/[OH:2].C[N:3]=[CH2:4] (fragmentation): broken C1-N3, C4-H5; formed O2-H5; activation energy 236 ± 4 kJ/mol

C[N:2](C)C(Cc1cccs1)[CH:1]=O → C[NH+:2](C)C(Cc1cccs1)[C-:1]=O ([1,3] hydrogen shift): broken C1-H3; formed N2-H3; activation energy 243 ± 4 kJ/mol

CN(C)[CH:1](C=O)C[c:2]1cccs1 → CN(C)/[C:1](=C/[O-])C[CH:2]1C=CC=[S+]1 ([1,3] hydrogen shift): broken C1-H3; formed C2-H3; activation energy 267 ± 4 kJ/mol

CN(C)[CH:1](C=[O:2])C[c:3]1scc[cH:4]1 → CN(C)[C:1]1=C[O:2][C:3]2(C1)SC=C[CH2:4]2 (rearrangement): broken C1-H5; formed O2-C3, C4-H5; activation energy 309 ± 4 kJ/mol

CN(C(C=O)C[c:1]1cc[cH:2]s1)[CH3:3] → CN1[C@@H](C=O)C[C@@H:1]2C=C[C@H:2](S2)[CH2:3]1 (rearrangement): broken C3-H4; formed C1-H4, C2-C3; activation energy 404 ± 4 kJ/mol